Calculated relative energies of isomers, kJ/mol (gas phase, electronic energies; best shapes found; machine-learned potential)

CO/C(CCCO)=N/CC(=O)O < CO[C@]1(CCCO)N=C[C@H](O)O1 < CO/C(CCCO)=N/C=C(O)O
0, 71 ± 4, 75 ± 4

CCC1(C)OC=C(C)OC1=N < C/C=C(\C)C(=N)OC(C)C=O < C=C(CC)C(=N)OC(C)C=O < CCC(C)O/C=C(/C)OC#N
0, 12 ± 3, 23 ± 3, 109 ± 3

C#CCC/N=C(\CB(O)O)OC < C=C=CC(CB(O)O)(N=C)OC < C#CCC/[NH+]=C(/CO)CB([O-])O < C#CCC/[NH+]=C(\CB([O-])O)OC
0, 63 ± 4, 119 ± 4, 123 ± 4

C/C=C1/CC/C(=N\C)O1 < C#CCC/C(=N\C)OC < COC12CCC1=CN2C
0, 147 ± 3, 306 ± 3

CC(BF)C=S < C[C@H]1BS[C@H]1F < CC1=[BH-][SH+]C1F
0, 80 ± 2, 241 ± 2

CO/C(C)=N\CC(C)=O < CO/C(C)=N\CCC=O < CO/C(C)=N\CC1CO1
0, 23 ± 3, 121 ± 3